Loss of hydrogen bromide, calculated barrier and reaction energy (gas phase, electronic energies; products apart; from a machine-learned potential, ±0.6 kcal/mol)

barrier, reaction energy in kcal/mol
CC(Br)=C=C(C)ON → Br.C=C(C#CC)ON: 33.3, 19.4
N[C@@]1(Br)C[C@@H]1NC(=O)Br → Br.N[C@@]1(Br)C[C@@H]1N=C=O: 34.3, 17.0
CC(=S)C(C)(O)Br → Br.C=C(O)C(C)=S: 41.5, 16.8
CCC(N)(N)Br → Br.CCC(=N)N: 51.3, 12.8
CN(C)CC(Br)C=O → Br.CN(C)/C=C/C=O: 53.1, 6.1
C[C@@H](Br)[C@@](F)(S)CN → Br.C=CC(F)(S)CN: 54.3, 21.3